Calculated barriers (gas phase, electronic energies; relative to separate molecules; from a machine-learned potential, ±0.8 kcal/mol)

Start: NC1=CCC1F.O=C1CSC1=S
* N=C1[C@@H](F)C[C@@H]1[C@@]1(S)SCC1=O, Ea = 8.1 kcal/mol  (addition)
* N[C@@]12SC3=C(CS3)O[C@@H]1C[C@@H]2F, Ea = 24.7 kcal/mol  ([4+2] cycloaddition)
* N=C1[C@H](F)C[C@@H]1[C@@]1(O)CSC1=S, Ea = 27.1 kcal/mol  (addition)
* N=C1[C@H](F)C[C@@H]1[C@]1(O)CSC1=S, Ea = 30.8 kcal/mol  (addition)
* CSC(=S)C(=O)NC1=CCC1F, Ea = 50.2 kcal/mol